[1,2] hydrogen shift: 6 computed examples (gas phase, no zero-point energy; closed-shell steps only; machine-learned potential)

(barrier, reaction energy; kcal/mol)
NN(C=C=S)C1[C]N=CC1 → NN(C=C=S)C1=CN=CC1: 9.2 ± 2.1, -66.8 ± 2.1
C1=NN=CNC1 → [C]1CNC=NN1: 75.5 ± 0.4, 27.1 ± 0.4
FC1=C(Br)CO1 → FC1=[O+][CH-]C1Br: 69.9 ± 0.4, 42.6 ± 2.0
CS/C=N\OCCN → CS[C]NOCCN: 69.3 ± 0.6, 32.4 ± 0.6
CC1=C(C)OSN=C1 → CC1=C(C)OSN[C]1: 82.0 ± 0.6, 37.2 ± 0.6
C=NOCCN → [CH]NOCCN: 80.4 ± 0.4, 40.2 ± 0.4